Calculated reactions, lowest barriers found (electronic energies, gas phase; relative to separate molecules; products apart, ions in contact; machine-learned potential)

reaction, barrier, reaction energy (kcal/mol)
CCSC(Cl)/N=C(/F)S>>CCS/C=N/C(F)=S.Cl  11.6 ± 0.6  4.8 ± 0.6
CCSC(Cl)/N=C(/F)S>>CCSC(Cl)N=C=S.F  45.9 ± 0.6  -2.6 ± 0.6
CCSC(Cl)/N=C(/F)S>>CC=S.FC(S)/N=C/Cl  48.5 ± 0.7  23.9 ± 0.6
CCSC(Cl)/N=C(/F)S>>CCS/C(Cl)=N/C(F)=S.[H][H]  52.4 ± 0.6  21.3 ± 0.6
C/C(C=O)=N/CC(C)(O)F>>CC(=C/O)/N=C/C(C)(O)F  37.3 ± 0.7  0.3 ± 0.7
C/C(C=O)=N/CC(C)(O)F>>C[C@]1(C=O)NC[C@@](C)(F)O1  44.6 ± 0.7  -6.6 ± 0.7
C/C(C=O)=N/CC(C)(O)F>>CC(=O)C/N=C(/C)C=O.F  45.4 ± 0.7  12.2 ± 0.7
C/C(C=O)=N/CC(C)(O)F>>C=NC(C)C=O.CC(=O)F  52.4 ± 0.7  10.6 ± 0.7
C/C(C=O)=N/CC(C)(O)F>>C=C(O)C/N=C(/C)C=O.F  62.1 ± 0.7  23.1 ± 0.7
C/C(C=O)=N/CC(C)(O)F>>C=N/C(C)=C\OC(C)(O)F  73.8 ± 2.1  10.9 ± 0.7
C/C(C=O)=N/CC(C)(O)F>>C=C(F)C/N=C(/C)C=O.O  81.6 ± 0.7  28.0 ± 0.7
C/C(C=O)=N/CC(C)(O)F>>C.C/C(C=O)=N/CC(=O)F  90.4 ± 0.7  11.4 ± 0.7
CC1=CC(C)/C1=C(/C)Cl>>C/C=C/C(C)=C=C(C)Cl  41.5 ± 0.6  6.1 ± 0.6
CC1=CC(C)/C1=C(/C)Cl>>CC1=C[C@@]2(C)[C@@H]1[C@@]2(C)Cl  77.2 ± 2.1  19.9 ± 0.6
CC1=CC(C)/C1=C(/C)Cl>>C=C(Cl)C1=C(C)CC1C  80.9 ± 0.6  0.4 ± 0.6
CC1=CC(C)/C1=C(/C)Cl>>CC1=C([C@@H](C)Cl)[C@@H]2C[C@H]12  84.4 ± 2.1  19.6 ± 0.6
C/N=C/C(=N)Cl.C=C1CN=C1N>>C=C1CN(C(=N)/C=N/C)C1=[NH2+].[Cl-]  16.8 ± 0.8  -12.9 ± 0.8
C/N=C/C(=N)Cl.C=C1CN=C1N>>C=C1CN(C(NC)C(=N)Cl)C1=N  30.9 ± 0.8  -18.1 ± 0.8
C/N=C/C(=N)Cl.C=C1CN=C1N>>C=C1CN=C1NC(=N)/C=N/C.Cl  33.0 ± 0.8  -13.5 ± 0.8
C/N=C/C(=N)Cl.C=C1CN=C1N>>C=C1C=N[C@@]1(N)N[C@@H](Cl)/C=N/C  40.8 ± 0.8  -9.8 ± 0.8
C/N=C/C(=N)Cl.C=C1CN=C1N>>C/N=C/C1(Cl)CC2=C(N)N(C2)N1  60.8 ± 0.9  54.1 ± 0.9
CC(=C=O)C1(N)CO1>>CC(=C=O)C(=N)CO  21.4 ± 0.6  -19.1 ± 0.6
CC(=C=O)C1(N)CO1>>CC1=C(N)OCC1=O  34.5 ± 0.6  -43.4 ± 0.6
CC(=C=O)C1(N)CO1>>COC(=N)C(C)=C=O  55.5 ± 2.1  -20.3 ± 0.6
CC(=C=O)C1(N)CO1>>CC#COCC(N)=O  66.5 ± 0.6  0.3 ± 0.6
CC[C@@H]1C[C@](C)(NC)C1=C=O>>C=C(CC(C#CO)CC)NC  45.0 ± 0.8  22.6 ± 0.8
CC[C@@H]1C[C@](C)(NC)C1=C=O>>C=N.CCC1CC(C)=C1C=O  52.5 ± 0.8  16.8 ± 0.8
CC/C(C)=C(\Cl)CCN>>C=C(Cl)C(C)CC.C=N  54.7 ± 0.6  24.0 ± 0.6
CC/C(C)=C(\Cl)CCN>>C=C/C(Cl)=C(\C)CC.N  63.1 ± 0.6  13.1 ± 0.6
CC/C(C)=C(\Cl)CCN>>CCC(C)=C=CCN.Cl  64.7 ± 0.6  30.5 ± 0.6
CC/C(C)=C(\Cl)CCN>>CC[C@@H](C)[C@]1(Cl)CCN1  102.0 ± 0.6  4.2 ± 0.6
CC/C(C)=C(\Cl)CCN>>CC[C@@]1(C)NCC[C@@H]1Cl  102.6 ± 0.6  -9.8 ± 0.6
CC/C(C)=C(\Cl)CCN>>C=N.CC/C(C)=C(/C)Cl  103.6 ± 0.7  22.3 ± 0.6
Cl[C@@H]1[C@@H]2CP12.PC1=NC1>>C=CC(Cl)[P-][N+]1=C(P)C1  40.0 ± 2.1  -6.4 ± 0.7